Isomers by computed energy, kcal/mol (gas phase, no zero-point energy; best shapes found; from a machine-learned potential, ±0.8 kcal/mol)

isomer,energy
CC(=O)OC/C(=N/O)C(N)=O,0
CC(=O)O/C=C(/NO)C(N)=O,10
CC(=O)OC/C(=N/O)C(=N)O,13
CC(=O)O/C=C(/[N-]O)C(=[NH2+])O,54

isomer,energy
CO[C@H](N)[C@@H]1SCC[C@H]1O,0
CCS[C@H](C=O)[C@@H](N)OC,14
COC(N)CSCCC=O,15

isomer,energy
O=C(O)C/C(Cc1cccs1)=N\O,0
O=C(O)C/C(Cc1cccs1)=[NH+]\[O-],11
O=C(O)C/C(=N\O)[C@H]1[C@@H]2C=CS[C@@H]21,26
O=N[C@]1(CC(=O)O)C[C@]12CC=CS2,43

isomer,energy
O=C(O)/C(COC(F)(F)F)=N/O,0
O=[NH+]/C(COC(F)(F)F)=C(/[O-])O,5
O=NC(COC(F)(F)F)C(=O)O,17